Computed reactions, easiest found (gas phase, electronic energies; products apart; closed-shell steps only)

Start: C#CC(C)(C=O)COC
1. C#CC(C)=C=O.COC; barrier 69.6 ± 0.4 kcal/mol   ΔE = +24.0 ± 0.4 kcal/mol
2. C=C1COCC1(C)C=O; barrier 75.4 ± 2.0 kcal/mol   ΔE = -32.8 ± 0.4 kcal/mol
3. C#CC(=C)COC.C=O; barrier 79.8 ± 0.4 kcal/mol   ΔE = +29.4 ± 0.4 kcal/mol
4. C#C[C@@]1(C)COC[C@H]1O; barrier 84.2 ± 0.4 kcal/mol   ΔE = -9.3 ± 0.4 kcal/mol
5. C.C#CC(C)(C=O)C=O; barrier 91.3 ± 2.0 kcal/mol   ΔE = +1.6 ± 0.4 kcal/mol